Calculated reaction path (gas phase, electronic energies; machine-learned potential, ±0.7 kcal/mol)

C=C(F)C/N=C(\Br)CC → C=C(F)CBr.CCC#N

Reactant (Å):
C 2.001 2.365 1.593
C 1.659 1.229 1.004
F 2.081 0.963 -0.246
C 0.835 0.121 1.568
N -0.363 -0.057 0.773
C -0.525 -0.996 -0.033
Br 0.784 -2.425 -0.332
C -1.731 -1.148 -0.906
C -1.429 -0.781 -2.357
H 2.630 3.082 1.089
H 1.649 2.573 2.590
H 1.433 -0.794 1.601
H 0.537 0.394 2.577
H -2.082 -2.177 -0.845
H -2.495 -0.489 -0.497
H -0.674 -1.440 -2.779
H -1.066 0.244 -2.423
H -2.332 -0.865 -2.956

Transition state (Å), 41.8 kcal/mol above it:
C 0.151 1.506 2.203
C 1.319 1.364 1.522
F 1.791 2.409 0.802
C 1.947 0.134 1.267
N 1.266 -0.533 -0.242
C 0.340 -0.441 -0.935
Br -1.810 1.052 0.632
C -0.678 -0.514 -1.973
C -1.553 -1.756 -1.802
H -0.190 0.694 2.823
H -0.255 2.487 2.382
H 2.978 0.151 0.949
H 1.680 -0.678 1.927
H -0.157 -0.513 -2.931
H -1.279 0.392 -1.880
H -0.962 -2.666 -1.865
H -2.300 -1.771 -2.591
H -2.061 -1.717 -0.841

Product (Å), at +0.9 kcal/mol:
C -0.772 1.540 1.965
C 0.532 1.511 1.275
F 0.691 2.536 0.417
C 1.497 0.616 1.434
N 2.250 -1.824 -0.761
C 1.312 -1.349 -1.243
Br -2.239 1.225 0.711
C 0.110 -0.763 -1.832
C -1.114 -1.653 -1.631
H -0.834 0.759 2.713
H -0.975 2.513 2.402
H 2.423 0.691 0.888
H 1.353 -0.210 2.110
H 0.300 -0.596 -2.892
H -0.048 0.213 -1.371
H -0.961 -2.629 -2.086
H -1.985 -1.188 -2.085
H -1.315 -1.792 -0.571

Bond lengths, start to saddle to product (Å; atoms in order): C4–N5 1.45, 1.78, 3.37; C6–Br7 1.96, 3.05, 4.80; C1–Br7 5.30, 2.55, 1.96